Computed reactions, easiest found (gas phase, electronic energies; products apart, ions in contact; closed-shell steps only)

Start: CC/C(=C\F)ONS

| product | barrier (kcal/mol) | reaction energy (kcal/mol) |
|---|---|---|
| CC/C([O-])=C\F.N=[SH+] | 16.5 ± 2.1 | 10.3 ± 2.1 |
| CCC(=O)CF.N=S | 28.3 ± 0.6 | -17.3 ± 2.1 |
| CC/C(O)=C\F.N=S | 43.3 ± 0.6 | -3.8 ± 2.1 |

Start: C/C(Cl)=C(/C)CCN

| product | barrier (kcal/mol) | reaction energy (kcal/mol) |
|---|---|---|
| C=C=C(C)CCN.Cl | 65.0 ± 0.6 | 31.5 ± 0.6 |
| C[C@@H]1CCN[C@@]1(C)Cl | 101.2 ± 0.6 | -17.9 ± 0.6 |
| C=N.CC(C)=C(C)Cl | 101.3 ± 0.6 | 21.1 ± 0.6 |

Start: CC[C@@H](C#N)[C@H](C)OC

| product | barrier (kcal/mol) | reaction energy (kcal/mol) |
|---|---|---|
| C/C=C(\C#N)CC.CO | 63.5 ± 0.6 | 14.0 ± 0.6 |